Computed reactions and barriers (gas phase, no zero-point energy; products apart; closed-shell steps only; machine-learned potential)

N#C[C@@H:1](CC=O)[C:2]1=[N:3][C@H:4]1CF>>N#C[C@@H:1](CC=O)[C@H:4](CF)[C:2]#[N:3]
broken C1-C2, N3-C4; formed C1-C4
barrier 230 ± 9 kJ/mol; ΔE -167 ± 3 kJ/mol

N#C[C@H](C1=N[C@H]1CF)[CH2:1]C=[O:2]>>N#C[C@H](C1=N[C@H]1CF)/[CH:1]=C\[OH:2]
broken C1-H3; formed O2-H3
barrier 303 ± 3 kJ/mol; ΔE 31 ± 3 kJ/mol

N#C[C@@H](C[CH:1]=[O:2])[C:3]1=N[C@H:4]1CF>>N#C[C@H]1C[CH2:1][O:2][C@@:3]12N=[C:4]2CF
broken C4-H5; formed C1-H5, O2-C3
barrier 313 ± 3 kJ/mol; ΔE -15 ± 3 kJ/mol

N#[C:1][C@@H:2](CC=O)C1=N[C@H:3]1CF>>N#[CH:1].O=CC/[CH:2]=C1N=[C:3]/1CF
broken C1-C2, C3-H4; formed C1-H4
barrier 367 ± 3 kJ/mol; ΔE 148 ± 3 kJ/mol

CC(Cl)[C:1](C)([CH3:2])[N:3](C)C#[C:4]Cl>>CC(Cl)[C:1](C)=[CH2:2].C[N:3]=C=[CH:4]Cl
broken C1-N3, C2-H5; formed C4-H5
barrier 202 ± 3 kJ/mol; ΔE 11 ± 3 kJ/mol

CN(C#[C:2]Cl)C(C)(C)C(Cl)[CH3:1]>>CN1[C][C@H:2](Cl)[CH2:1][C@@H](Cl)C1(C)C
broken C1-H3; formed C1-C2, C2-H3
barrier 229 ± 3 kJ/mol; ΔE -56 ± 3 kJ/mol

CN(C#CCl)C(C)(C)[CH:2]([CH3:1])[Cl:3]>>CN(C#CCl)C(C)(C)[CH:2]=[CH2:1].[ClH:3]
broken C1-H4, C2-Cl3; formed Cl3-H4
barrier 232 ± 3 kJ/mol; ΔE 84 ± 3 kJ/mol

CC(Cl)[C:1](C)([CH3:2])[N:3](C)C#CCl>>CC(Cl)[C:1](C)=[CH2:2].C[NH:3]C#CCl
broken C1-N3, C2-H4; formed N3-H4
barrier 288 ± 3 kJ/mol; ΔE 84 ± 3 kJ/mol

CC(C)(N(C#CCl)[CH3:3])[CH:1](C)[Cl:2]>>CC1(C)N(C#CCl)[CH2:3][CH:1]1C.[ClH:2]
broken C1-Cl2, C3-H4; formed C1-C3, Cl2-H4
barrier 333 ± 3 kJ/mol; ΔE 65 ± 3 kJ/mol

COC(=O)[C@@H:2]1CC[C@@H:3](CCO)[C:1]1=O>>COC(=O)[C:2](CC[CH2:3]CCO)=[C:1]=O
broken C1-C3, C2-H4; formed C3-H4
barrier 352 ± 2 kJ/mol; ΔE 78 ± 2 kJ/mol

COC(=O)[C@H:1]1C(=O)[C@H](CCO)[CH2:3][CH2:2]1>>COC(=O)[C:1](C(=O)C(CCO)[CH3:3])=[CH2:2]
broken C1-H4, C2-C3; formed C3-H4
barrier 391 ± 9 kJ/mol; ΔE 70 ± 2 kJ/mol

COC(=O)[C@@H]1CC[C@@H]([CH2:1][CH2:2][OH:3])C1=O>>COC(=O)[C@@H]1CC[C@@H]([CH3:1])C1=O.[CH2:2]=[O:3]
broken C1-C2, O3-H4; formed C1-H4
barrier 393 ± 2 kJ/mol; ΔE 77 ± 2 kJ/mol